Easiest reactions found, calculated (electronic energies, gas phase; ±0.6 kcal/mol)

{"reactant": "NC1N=C(C=O)N=C1Cl", "reactions_kcal_mol": [{"product": "NC1=NC(C=O)=NC1Cl", "barrier": 26.5, "reaction_energy": -12.2, "type": "[1,5] hydrogen shift"}, {"product": "Nc1[nH]c(C=O)nc1Cl", "barrier": 34.5, "reaction_energy": -24.7, "type": "[1,5] hydrogen shift"}, {"product": "NC1(Cl)C=NC(C=O)=N1", "barrier": 35.9, "reaction_energy": 1.2, "type": "[1,5] shift of a group"}]}